[3,3] sigmatropic shift: 12 computed examples (gas phase, electronic energies; closed-shell steps only; machine-learned potential, ±0.6 kcal/mol)

(reaction energy; kcal/mol)
O=C(O)CN=C=S | C=C(O)OSC#N | +50.3
N#CCN=C=S | C=C=NSC#N | +34.5
C=CCC(C)(S)N=O | C=CCO/N=C(/C)S | -10.8
C=NC(=C)C(C)=C=O | C=C=NCOC#CC | +47.2
S=C=NCc1ccncc1 | C=C1C=CN=CC1SC#N | +31.9
C#COC/C(=C/C)CCP | C=C(CCP)C(C)C=C=O | -38.2
S=C=NCc1ccccc1 | C=C1C=CC=CC1SC#N | +31.3
NC1C=CC(=S)C1 | C=C1SC1/C=C\N | +25.2
S=C=NCc1cccs1 | C=C1SC=CC1SC#N | +20.7
C=C(C)C(CC)(CO)OC#N | CC/C(CO)=C(\C)CN=C=O | -20.6
O=[N+]([O-])CN=C=S | C=[N+]([O-])OSC#N | +33.3
C=CC1OCN1/N=C/C | CC1C/C=C\OC/N=N\1 | -10.2